Calculated relative energies of isomers, kcal/mol (gas phase, electronic energies; best shapes found; machine-learned potential)

isomer,energy
CCOC(=O)C(N)F,0.0
CCOC(O)(F)C=N,18.2 ± 0.6
CCO[C@]1(F)O[C@@H]1N,30.5 ± 0.6

isomer,energy
N=S=NC1=C(Cl)CC1Br,0.0
[S-]/[NH+]=N\C1=C(Cl)CC1Br,12.5 ± 0.6
C=C(Cl)/C(=C/Br)N1NS1,30.9 ± 0.6
ClC1=C(N2NS2)C(Br)C1,32.8 ± 0.6

isomer,energy
FC1CCCC=CO1,0.0
F[C@H]1OC[C@@H]2CC[C@@H]21,1.4 ± 0.6
C=CCOC(F)C=C,21.3 ± 0.6

isomer,energy
CCCC(=O)ON,0.0
NOC1CCCO1,18.0 ± 0.5
NOCCCC=O,25.1 ± 0.5
C=CCC(O)ON,26.4 ± 0.5
NO/C=C\CCO,34.3 ± 0.5
O=CCCC[NH2+][O-],37.9 ± 0.5

isomer,energy
C/N=C(\C=N\C)CC=N,0.0
C/N=C\C(CC=N)=N/C,3.5 ± 0.6
CN=C=C(CC=N)NC,16.3 ± 0.6
CN=C=C1CC(N)N1C,21.8 ± 0.6
C=NC(N)CC#CNC,25.8 ± 0.6
CN=C=C(CC=[NH2+])[N-]C,55.5 ± 2.1

isomer,energy
O=C(O)CN=C1C(=O)OC1=O,0.0
O=C1OC(=O)C1=N[C@H]1O[C@@H]1O,38.6 ± 0.8
O=C=C1N=CC(O)OOC1=O,81.1 ± 0.8
O=C=C(/N=C\C=O)C(=O)OO,89.4 ± 0.8

isomer,energy
CC1CC=COCC1,0.0
CC1C=COCCC1,0.4 ± 0.3
C=CCOC/C=C/C,22.5 ± 0.3

isomer,energy
OC1C=NO[SiH2]C1=S,0.0
O=CC(=S)[SiH2]/C=N/O,28.1 ± 0.6
O/C=C1\[SiH2]C=NOS1,34.1 ± 0.6
O=N[C@H]1[SiH2][C@H](S)C1=O,40.8 ± 0.6
O=N[C@H]1[SiH2]C(=S)[C@@H]1O,50.3 ± 0.6
O=[NH+][C@H]1[SiH]=C([S-])[C@@H]1O,72.6 ± 0.6

isomer,energy
O=C(O)C1=CCC(O)CCO1,0.0
C=CC(OCCC=O)C(=O)O,14.9 ± 0.4
C=CC(OC/C=C/O)C(=O)O,23.1 ± 0.4

isomer,energy
CC(N)(CO[SiH3])OCN,0.0
CC(N)(CO)OCN[SiH3],6.9 ± 0.6
NCOC(N)(CO)C[SiH3],18.1 ± 0.6
NCOC([NH3+])([CH-]O)C[SiH3],84.0 ± 0.7